Calculated reactions, lowest barriers found (gas phase, no zero-point energy; reactants and products apart)

Reactions of C=CC(=O)COc1ccccc1.CN
  CNC(C)C(=O)COc1ccccc1   activation energy 55 ± 1 kcal/mol, reaction energy -17 ± 1 kcal/mol  (addition)


Reactions of FC=C=NCCl
  C=N/C(Cl)=C/F   activation energy 49 ± 1 kcal/mol, reaction energy -16 ± 1 kcal/mol  ([1,3] shift of a group)
  FCC#[N+][CH-]Cl   activation energy 59 ± 1 kcal/mol, reaction energy 14 ± 1 kcal/mol  ([1,4] hydrogen shift)
  C=NC#CF.Cl   activation energy 66 ± 1 kcal/mol, reaction energy 38 ± 1 kcal/mol  (loss of hydrogen chloride)
  F/C=C/N=C/Cl   activation energy 67 ± 1 kcal/mol, reaction energy -18 ± 1 kcal/mol  ([1,3] hydrogen shift)
  C#C/N=C\Cl.F   activation energy 84 ± 1 kcal/mol, reaction energy 9 ± 1 kcal/mol  (loss of hydrogen fluoride)
  C#CN(F)CCl   activation energy 96 ± 2 kcal/mol, reaction energy 52 ± 1 kcal/mol  ([1,3] shift of a group)